Computed reactions, easiest found (electronic energies, gas phase; products apart, ions in contact; closed-shell steps only; machine-learned potential)

**S/N=C/C1(Br)CC1**
→ SN1C=C(Br)CC1: Ea = 2.04 ± 0.09 eV, ΔE -0.58 ± 0.02 eV
→ [S-]/[NH+]=C/C1(Br)CC1: Ea = 2.17 ± 0.02 eV, ΔE 0.31 ± 0.02 eV
→ C/C=C(Br)/C=N/S: Ea = 2.45 ± 0.09 eV, ΔE -0.48 ± 0.02 eV
→ C=CC(Br)/C=N/S: Ea = 2.55 ± 0.02 eV, ΔE -0.26 ± 0.02 eV
→ Br.S/N=C/C1=CC1: Ea = 2.74 ± 0.09 eV, ΔE 1.82 ± 0.02 eV
→ S=NCC1(Br)CC1: Ea = 2.97 ± 0.09 eV, ΔE 0.79 ± 0.09 eV


**CNC[C@](O)(C(C)=O)[C@@H]1OP1**
→ CNCC(O)(/C=[PH+]/[O-])C(C)=O: Ea = 1.53 ± 0.03 eV, ΔE -0.30 ± 0.03 eV


**FC1(F)SC1=S**
→ FC(=S)C(F)=S: Ea = 1.88 ± 0.02 eV, ΔE -0.28 ± 0.02 eV


**CCN(CF)C(C)(CO)CS**
→ C=S.CCN(CF)C(C)CO: Ea = 3.29 ± 0.03 eV, ΔE 1.24 ± 0.03 eV
→ C=O.CCN(CF)C(C)CS: Ea = 4.19 ± 0.03 eV, ΔE 0.86 ± 0.03 eV


**NCC(O)(Cl)/C(Br)=N/O**
→ Cl.NCC(=O)/C(Br)=N/O: Ea = 0.72 ± 0.03 eV, ΔE 0.42 ± 0.03 eV
→ Br.NCC(O)(Cl)C#[N+][O-]: Ea = 1.63 ± 0.03 eV, ΔE 1.43 ± 0.03 eV
→ C=N.ON/C(Br)=C(\O)Cl: Ea = 2.67 ± 0.03 eV, ΔE 1.98 ± 0.03 eV


**FCSC(F)=C=C=S**
→ FCC(=C=S)C(F)=S: Ea = 2.48 ± 0.03 eV, ΔE -0.85 ± 0.02 eV
→ FC#CC=S.FC=S: Ea = 2.64 ± 0.02 eV, ΔE 1.85 ± 0.02 eV
→ FCSC#CC(F)=S: Ea = 2.80 ± 0.04 eV, ΔE 0.08 ± 0.02 eV
→ FC1=C=C(F)SCS1: Ea = 2.95 ± 0.02 eV, ΔE 0.24 ± 0.02 eV
→ C=S.FC(F)=C=C=S: Ea = 3.07 ± 0.03 eV, ΔE 1.13 ± 0.02 eV
→ FCF.S=C=C=C=S: Ea = 3.42 ± 0.03 eV, ΔE -0.36 ± 0.03 eV


**CCC(=O)OC(C)=C=S**
→ CC#CSOC(=O)CC: Ea = 2.05 ± 0.03 eV, ΔE 0.75 ± 0.03 eV
→ CCC(=O)C(=S)C(C)=O: Ea = 2.08 ± 0.09 eV, ΔE -0.37 ± 0.03 eV
→ C=C=C=S.CCC(=O)O: Ea = 2.55 ± 0.03 eV, ΔE 0.85 ± 0.03 eV


**C=CNNC#CC(C)O**
→ CC(O)C(=C=N)CC=N: Ea = 0.88 ± 0.03 eV, ΔE -1.92 ± 0.03 eV
→ C=C=N.CC(O)C=C=N: Ea = 2.04 ± 0.03 eV, ΔE -0.69 ± 0.03 eV
→ C[C@H](O)C(=C=N)[C@@H]1CN1: Ea = 2.09 ± 0.03 eV, ΔE -1.31 ± 0.03 eV
→ C/C=N/NC#CC(C)O: Ea = 2.54 ± 0.03 eV, ΔE -0.54 ± 0.03 eV
→ C=CNN=C=C=CC.O: Ea = 2.55 ± 0.03 eV, ΔE 0.26 ± 0.03 eV


**COC(=O)C(/C=C/[O-])OC**
→ COC([O-])(/C=C/C=O)OC: Ea = 0.43 ± 0.02 eV, ΔE 0.21 ± 0.02 eV
→ COC(=O)/C=C/C=O.C[O-]: Ea = 0.97 ± 0.02 eV, ΔE 0.80 ± 0.02 eV
→ CO/C=C/C=O.CO[C-]=O: Ea = 1.62 ± 0.02 eV, ΔE 1.32 ± 0.02 eV


**C[Si@H](F)/C([SiH3])=N/N[C@H](O)[SiH2]N**
→ C[Si@H](F)[C@H]([SiH3])N=N.N[SiH2]C=O: Ea = 2.00 ± 0.03 eV, ΔE 1.09 ± 0.03 eV
→ C[SiH](F)/C([SiH3])=N/N=C\[SiH2]N.O: Ea = 2.30 ± 0.03 eV, ΔE 0.36 ± 0.03 eV
→ C[SiH](F)/C([SiH3])=N/N=C/[SiH2]N.O: Ea = 2.36 ± 0.03 eV, ΔE 0.43 ± 0.03 eV
→ C[Si@H](F)[C@H]([SiH3])/N=N/[C@H](O)[SiH2]N: Ea = 2.56 ± 0.03 eV, ΔE 0.02 ± 0.03 eV
→ C[Si@H](F)C#[N+][N-][C@H](O)[SiH2]N.[SiH4]: Ea = 2.74 ± 0.04 eV, ΔE 1.90 ± 0.03 eV


**CC1(S)CSC=C1O**
→ C[C@]12CSC[C@@]1(O)S2: Ea = 2.10 ± 0.03 eV, ΔE -0.12 ± 0.02 eV
→ C/C(CS)=C(\O)C=S: Ea = 2.67 ± 0.02 eV, ΔE 0.36 ± 0.03 eV
→ CC1(S)CSCC1=O: Ea = 2.82 ± 0.02 eV, ΔE -0.45 ± 0.02 eV


**C=C(O)C(C=N)/C=C/OCO**
→ C=C(O)C(C=N)CC=O.C=O: Ea = 1.61 ± 0.03 eV, ΔE 0.25 ± 0.03 eV
→ C=C(O)C(C=N)/C=C/O.C=O: Ea = 2.12 ± 0.03 eV, ΔE 0.69 ± 0.03 eV
→ C=C=O.N=C/C=C\COCO: Ea = 2.27 ± 0.03 eV, ΔE 0.75 ± 0.03 eV
→ C=C=C(C=N)/C=C/OCO.O: Ea = 3.28 ± 0.03 eV, ΔE 1.13 ± 0.03 eV